Isomers by computed energy, kcal/mol (gas phase, electronic energies; best shapes found; machine-learned potential)

| isomer | energy |
|---|---|
| C/C(C=S)=C/CC=O | 0 |
| C/C(C=O)=C/CC=S | 3 ± 1 |
| CC1=CC[C@@H]2O[C@H]1S2 | 7 ± 1 |

| isomer | energy |
|---|---|
| O=C1CCSC1(F)Cl | 0 |
| O=C(CCF)C(=S)Cl | 13 ± 1 |
| O/C(=C\CF)C(=S)Cl | 15 ± 1 |
| O=C1C[C@@H](F)[C@]1(S)Cl | 17 ± 1 |
| FCCC12O[S+]1[C-]2Cl | 43 ± 1 |
| [O-]/C(=C\CF)C(=[SH+])Cl | 52 ± 2 |

| isomer | energy |
|---|---|
| C=CC(=O)OCPC | 0 |
| C1CC2(CPCO2)O1 | 13 ± 1 |
| CPCOC1=CCO1 | 40 ± 1 |

| isomer | energy |
|---|---|
| C=C1C(C)=NC(C)=C1C | 0 |
| C=C1C(C)=CC=NC1C | 6 ± 1 |
| C=C1N=CC(C)(C)C1=C | 10 ± 1 |
| C=C1C(C)=N[C@@H]2C[C@]12C | 14 ± 1 |
| C=C1CC=NC(C)C1=C | 15 ± 1 |
| CC1=C2CC2(C)CC=N1 | 39 ± 1 |
| C=C=C(C)/N=C\C(=C)C | 47 ± 1 |

| isomer | energy |
|---|---|
| C=C1CC=C(C)P1Cl | 0 |
| CC1=C[C@@H]2C[C@@H]2P1Cl | 4 ± 1 |
| C=C1[C@@H]2C[C@]2(C)P1Cl | 24 ± 1 |

| isomer | energy |
|---|---|
| C/C=C/C(Cl)=C\C | 0 |
| C=C/C(Cl)=C\CC | 3 ± 1 |
| C=C[C@@]1(Cl)C[C@H]1C | 12 ± 1 |

| isomer | energy |
|---|---|
| C=NC1=C(C)C=CC1 | 0 |
| C=C1C=CC=C1NC | 3 ± 1 |
| C=C1C=CC/C1=N/C | 3 ± 1 |
| C/N=C1/C=CC=C1C | 4 ± 1 |
| C=N[C@@]12CC=C[C@@H]1C2 | 17 ± 1 |

| isomer | energy |
|---|---|
| N=C(CN)CS | 0 |
| NC/C(N)=C\S | 2 ± 1 |
| NC1(CS)CN1 | 14 ± 1 |

| isomer | energy |
|---|---|
| CCOC1CN(S)CO1 | 0 |
| CCO/C=C/N(S)CO | 12 ± 1 |
| OCN(S)CC1CCO1 | 14 ± 1 |

| isomer | energy |
|---|---|
| C/C=C(\C)COC(C)=O | 0 |
| C/C=C(/C)COC(C)=O | 0 |
| C=C(CC)COC(C)=O | 2 ± 1 |
| C=C1OCC(C)(CC)O1 | 13 ± 1 |
| C=C(CC)COC(=C)O | 28 ± 1 |